Computed reactions and their energies (gas phase, electronic energies; relative to the pair in contact; products in contact; closed-shell steps only; ±3 kJ/mol)

reactant: C=[O+:2][CH3:3].CC(OCCF)=[O:1]
product: C/C(=[O+]/CCF)[O:1][CH3:3].C=[O:2]
bonds: broken O2-C3; formed O1-C3
reaction energy: -54 kJ/mol

reactant: COC(=O)C[CH2:1][c:2]1ccccc1.[O-]N=[O:3]
product: COC(=O)C[CH2:1][O:3]N=O.c1cc[c-:2]cc1
bonds: broken C1-C2; formed C1-O3
reaction energy: 296 kJ/mol

reactant: CO[C:1](CCC[OH:3])=[O:2].O=[N+:4]=O
product: CO[C:1]1=[O+:3]CCC1.O=[N+:4]([O-])[OH:2]
bonds: broken C1-O2, O3-H5; formed C1-O3, O2-H5, O2-N4
reaction energy: -75 kJ/mol

reactant: CO[C:1](CC[CH2:3]O)=[O:2].O=[N+:4]=O
product: CO[CH:1](CC[CH:3]=[OH+])[O:2][N+:4](=O)[O-]
bonds: broken C3-H5; formed C1-H5, O2-N4
reaction energy: 60 kJ/mol

reactant: COC([CH2:1]CCO)=[O:2].O=[N+:4]=[O:3]
product: CO/C(=[CH:1]/CCO)[O:2][N+:4](=O)[OH:3]
bonds: broken C1-H5; formed O2-N4, H5-O3
reaction energy: 184 kJ/mol